OB(O)/C=C/CCl with 5 partners: lowest calculated barriers found (gas phase, no zero-point energy; reactants and products apart; from a machine-learned potential, ±0.7 kcal/mol)

| partner | products | barrier (kcal/mol) | reaction energy (kcal/mol) |
|---|---|---|---|
| furan | OB(O)[C@@H]1[C@@H](CCl)[C@H]2C=C[C@@H]1O2 | 23 | -15 |
| pyrrole | OB(O)[C@@H]1[C@@H](CCl)[C@H]2C=C[C@@H]1N2 | 24 | -6 |
| phosphaethene | C=PC(CCl)CB(O)O | 27 | -25 |
| hydrogen bromide | C=CCCl.OB(O)Br | 32 | -14 |
| formic acid | O=COC(CCl)CB(O)O | 33 | -16 |